CN(C)/C=C/CF with 10 partners: lowest calculated barriers found (gas phase, no zero-point energy; relative to separate molecules; from a machine-learned potential, ±0.7 kcal/mol)

boron trifluoride: CN(C)[C@@H](B(F)F)[C@H](F)CF, barrier 47 kcal/mol, ΔE 29 kcal/mol
hydrogen fluoride: CN(C)C(F)CCF, barrier 24 kcal/mol, ΔE -15 kcal/mol
hydrogen sulfide: CN(C)C(S)CCF, barrier 25 kcal/mol, ΔE -17 kcal/mol
pyridine: CN(C)[C@@H]1[C@@H]2C=C[C@@H](N=C2)[C@H]1CF, barrier 34 kcal/mol, ΔE 1 kcal/mol
1,3-butadiene: C=C[C@@H](C)[C@H](/C=C\F)N(C)C, barrier 38 kcal/mol, ΔE -15 kcal/mol
phosphine: CN(C)C(P)CCF, barrier 35 kcal/mol, ΔE -18 kcal/mol
ethanol: CCOC(CCF)N(C)C, barrier 39 kcal/mol, ΔE -16 kcal/mol
hydrogen cyanide: CN(C)C(C=N)/C=C\F, barrier 42 kcal/mol, ΔE -3 kcal/mol
nitrone: CN1C[C@@H](CF)[C@H](N(C)C)O1, barrier 12 kcal/mol, ΔE -31 kcal/mol
formonitrile oxide: CN(C)[C@@H]1C=NO[C@H]1CF, barrier 17 kcal/mol, ΔE -41 kcal/mol